Calculated barriers for different R in [R]C(C=C)[Se]C (gas phase, no zero-point energy; closed-shell steps only; lowest routes found; ±2 kJ/mol)

R = formyl: C=CC(C=O)[Se]C → C[Se]C1(C=O)CC1

| R | barrier (kJ/mol) | reaction energy (kJ/mol) |
|---|---|---|
| formyl | 264 | 16 |
| acetyl | 273 | 18 |
| vinyl | 279 | 20 |
| cyano | 279 | 23 |
| methylsulfinyl | 302 | 9 |